[R]NC(C#N)C(=O)O (loss of carbon dioxide): calculated barriers against R (electronic energies, gas phase; products apart; closed-shell steps only; lowest routes found; ±0.7 kcal/mol)

R = isopropyl: CC(C)NC(C#N)C(=O)O → CC(C)NCC#N.O=C=O

| R | barrier (kcal/mol) | reaction energy (kcal/mol) |
|---|---|---|
| isopropyl | 75.4 | -10.4 |
| trimethylsilyl | 75.2 | -7.9 |
| oxiranyl | 76.5 | -9.9 |
| trifluoromethoxy | 73.6 | -11.1 |
| H | 77.8 | -9.2 |